Addition, calculated barrier and reaction energy (gas phase, electronic energies; relative to separate molecules; closed-shell steps only)

barrier, reaction energy in kcal/mol
C#CC#CC=S.O=NC1=C(F)C1 | C#CC(=C=C[S-])C1(F)CC1=[N+]=O | 16.3 ± 2.2 | -23.3 ± 2.2
C=P.NC(=O)CN=C=S | CPOC(=N)CN=C=S | 18.4 ± 0.6 | -21.6 ± 0.6
NO.O=CCN=C=S | ONC(O)CN=C=S | 24.4 ± 0.6 | -19.1 ± 0.6
COCCN=C=S.Cl | COCC/N=C(/S)Cl | 27.3 ± 0.6 | 2.0 ± 0.6
C=C(C)CN=C=S.C=C/C=C\OC | CO/C=C\C(C)C/C(C)=C/N=C=S | 33.0 ± 0.9 | -27.0 ± 0.9
CC(=O)NCN=C=S.CO | COC(=S)NCNC(C)=O | 33.1 ± 0.7 | -25.5 ± 0.7
C=CC=C.NCN=C=S | C=CCCC(=S)/N=C\N | 39.3 ± 0.6 | -21.6 ± 0.6
F.FCN=C=S | FC/N=C(\F)S | 40.5 ± 0.4 | 3.0 ± 0.4
C=COC.[SiH3]CN=C=S | COC(C)C(=S)/N=C\[SiH3] | 42.6 ± 0.6 | -5.8 ± 0.6
C#N.Nc1ccc(CN=C=S)cc1 | N=CC(=S)/N=C\c1ccc(N)cc1 | 44.4 ± 0.9 | 1.0 ± 0.9
C=P.FC(F)(F)c1ccc(CN=C=S)cc1 | C=P[C@@]1(CN=C=S)C=C[C@H](C(F)(F)F)C=C1 | 45.8 ± 1.2 | 5.2 ± 1.1
COCCN=C=S.c1ccoc1 | COC/C=N\C(=S)C1CC=CO1 | 48.2 ± 0.8 | 10.0 ± 0.8
CN=C=S.c1ccncc1 | C=NC(=S)C1C=CC=CN1 | 50.2 ± 0.8 | 25.4 ± 0.8
O=C(O)CN=C=S.c1c[nH]cn1 | OC(O)(CN=C=S)n1ccnc1 | 51.6 ± 0.8 | 0.6 ± 0.8
C=CC=C.FC(F)CN=C=S | C/C=C\CC(F)(F)CN=C=S | 55.9 ± 2.2 | -27.6 ± 0.8